Easiest calculated reactions found for O=S(=O)(Cl)CS, by partner (electronic energies, gas phase; relative to the pair in contact; products in contact; ±3 kJ/mol)

| partner | products | barrier (kJ/mol) | reaction energy (kJ/mol) |
|---|---|---|---|
| nitrite | O=NO.O=S([O-])(Cl)=CS | 9 | -5 |
| acetate | CC(=O)O.O=S([O-])(Cl)=CS | 30 | 27 |
| bromide | Br.C=S.O=S([O-])Cl | 80 | 48 |
| methanethiolate | CS.O=S([O-])(Cl)=CS | 4 | -32 |
| cyanide | N#CCl.O=S([O-])CS | 7 | -39 |
| methoxymethyl cation | C=O.C[O+]=S(=O)(Cl)CS | 226 | 44 |